Retro-[4+2] cycloaddition, calculated barrier (electronic energies, gas phase; closed-shell steps only; machine-learned potential)

(barrier; kcal/mol)
Cn1[nH]nc(F)os1 | CN=S.N=NC(=O)F | 21.8 ± 0.6
CCC1=CSCCS1 | C=C.CCC(=S)C=S | 49.6 ± 0.6
c1cso[nH][nH]1 | N=CC=S.N=O | 24.7 ± 0.5
ClC1=NCCSC1 | C=NC(=C)Cl.C=S | 56.0 ± 0.5
CC1(N)NCSCO1 | C/C(N)=[NH+]/C[S-].C=O | 24.7 ± 0.6
CCOC1=CPC(C)CO1 | C=CC.CCOC(=O)C=P | 36.2 ± 0.7
CPC1=CCC(C)=CN1 | C#CC.C=CC(=N)PC | 82.4 ± 0.7
FC1=C[C@H]2C[C@H](F)[C@@H]1S2 | C=CF.Fc1ccsc1 | 44.7 ± 0.6
O=C1C=COC(F)C1=O | O=C=CC=O.O=C=CF | 70.8 ± 2.2
CC1COC(Cl)=NC1=O | C=CC.O=C=NC(=O)Cl | 42.5 ± 0.6
CNC1=C=CCCO1 | C#CC(=O)NC.C=C | 33.1 ± 0.6
O=C1N=CCCC1F | C=CF.C=CN=C=O | 57.7 ± 0.6